Calculated barriers (electronic energies, gas phase; relative to separate molecules; closed-shell steps only)

# C=C1[C@]2(N)C[C@]12OCC#N

| product | barrier (kJ/mol) |
|---|---|
| C=CC1(OCC#N)CC1=N | 391 ± 3 |

# C/C(N)=C(/C)S.CP(C)/N=C/S

| product | barrier (kJ/mol) |
|---|---|
| C[C@H](N)[C@](C)(S)/C(S)=N/P(C)C | 191 ± 4 |

# CC#CC(C)=N.CN[SiH](C)N

| product | barrier (kJ/mol) |
|---|---|
| CC#C[C@](C)(N)N[Si@@H](C)NC | 212 ± 3 |

# CP1CC1C#N.S=CNS

| product | barrier (kJ/mol) |
|---|---|
| CP1CC1C(=N)S/C=N\S | 127 ± 3 |
| CP1CC=C=NC(NS)S1 | 154 ± 3 |
| CP1CC1C(=N)N(S)C=S | 182 ± 3 |
| CP1C[C@H](C#N)S[C@@H]1NS | 193 ± 9 |
| CP1CC1[C]NS/C=N/S | 194 ± 3 |

# CNP(N)CBr.O=C1COOC1

| product | barrier (kJ/mol) |
|---|---|
| CN(P(N)CBr)C1(O)COOC1 | 157 ± 4 |

# N=C1CCBS1

| product | barrier (kJ/mol) |
|---|---|
| S=C1CCBN1 | 190 ± 2 |
| N=C=CCBS | 259 ± 2 |
| N=CCCB=S | 275 ± 2 |
| CCBSC#N | 415 ± 2 |

# CCC(F)(S)C(C)C

| product | barrier (kJ/mol) |
|---|---|
| CCC(=S)C(C)C.F | 181 ± 2 |
| C/C=C(\F)C(C)C.S | 279 ± 2 |
| CCC(F)=C(C)C.S | 287 ± 2 |
| CCC.CCC(F)=S | 329 ± 2 |
| CC.CC(C)C(F)=S | 336 ± 2 |
| CC(C)C(C)(F)CS | 400 ± 2 |

# C=C/N=C\C(=O)NCC

| product | barrier (kJ/mol) |
|---|---|
| C=C=N/C=C(\O)NCC | 192 ± 3 |
| CCN1C(=O)C=NC1C | 205 ± 3 |
| C=C.C=C/N=C\C(=N)O | 262 ± 3 |
| C=CN=C=C(O)NCC | 285 ± 3 |